Isomers by computed energy, kcal/mol (electronic energies, gas phase; best shapes found; machine-learned potential)

| isomer | energy |
|---|---|
| N=C1OCC1Cl | 0 |
| N=C=C(Cl)CO | 14 ± 1 |
| OCC1(Cl)C=N1 | 24 ± 1 |

---

| isomer | energy |
|---|---|
| C[C@@H]1O[Si@]1(C)C(=N)CN | 0 |
| C[C@H](O)[Si@]1(C)N=C1CN | 17 ± 1 |
| C[C@H](O)[Si@]1(C)N/C1=C/N | 22 ± 1 |
| CC(O)/[Si](C)=N\[C]CN | 37 ± 1 |

---

| isomer | energy |
|---|---|
| CC(C)(CC(=O)F)ON | 0 |
| CC1(C)CC(O)(F)NO1 | 0 |
| CC(C)(/C=C(\O)F)ON | 27 ± 1 |

---

| isomer | energy |
|---|---|
| C/N=C(/C)c1c[nH]cn1 | 0 |
| C=N/C(C)=C1\CNC=N1 | 17 ± 1 |
| C=N/C(C)=C1/CNC=N1 | 22 ± 1 |

---

| isomer | energy |
|---|---|
| CCC(NC(C)=O)=C(C)C | 0 |
| C/C=C1\NC(C)OC1(C)C | 13 ± 1 |
| C=CN/C(=C\C)C(C)(C)O | 27 ± 1 |
| C=COC(C)(C)C(=N)CC | 28 ± 1 |

---

| isomer | energy |
|---|---|
| ClC1SCC=C1Br | 0 |
| ClC1=C(Br)CCS1 | 0 |
| C=CC(Br)C(=S)Cl | 16 ± 1 |
| C=C/C(Br)=C(\S)Cl | 18 ± 1 |
| S=C1[C@H](Br)[C@@H]1CCl | 34 ± 1 |

---

| isomer | energy |
|---|---|
| C=C/C(F)=C/SCCC | 0 |
| C=C/C=C(\F)SCCC | 0 |
| C=C[C@H](F)[C@H]1SC[C@@H]1C | 0 |
| CCCSC1CC=C1F | 11 ± 1 |

---

| isomer | energy |
|---|---|
| C=NC(C)/C(CC)=C(/C)CC | 0 |
| C=C(CC)/C(CC)=C(\C)NC | 1 ± 1 |
| C=CC(CC)(NC)C(=C)CC | 9 ± 1 |
| C=C(CC)[C@]1(CC)[C@H](C)N1C | 11 ± 1 |

---

| isomer | energy |
|---|---|
| N#COC1=CCC=C1 | 0 |
| N#COC1=CC=CC1 | 1 ± 1 |
| N=C1OC12C=CC=C2 | 14 ± 1 |
| O=C=NC1C=C=CC1 | 41 ± 2 |

---

| isomer | energy |
|---|---|
| C=C(Br)/C=C\CB([SiH3])OC | 0 |
| COC1(Br)C=CCB([SiH3])C1 | 13 ± 1 |
| C[OH+][B-]1([SiH3])C=CC=C(Br)C1 | 14 ± 1 |
| C=[O+][B-]1([SiH3])CCC=C(Br)C1 | 17 ± 1 |